[3,3] sigmatropic shift: 12 computed examples (gas phase, electronic energies; closed-shell steps only; from a machine-learned potential)

reaction energy, barrier in kJ/mol
- C=N[C@@H](NC)[C@@H](F)C#N → CN/C=N/CN=C=CF: 99 ± 3, 180 ± 3
- C=CCC(C(=O)O)C(F)(F)F → C=CCO/C(O)=C\C(F)(F)F: 155 ± 3, 238 ± 3
- C=NC(=C)OC(=C)S → C=C=NCCC(=O)S: -82 ± 2, 121 ± 2
- C=COC(C#CC)C(=O)O → CC(=C=CC(=O)O)CC=O: -98 ± 2, 119 ± 2
- C/N=C(\F)N1NC1=O → Cn1oc(=N)nc1F: -68 ± 2, 136 ± 9
- C=C=C[C@@H]1SC(=C)[C@H]1P → C=C1C=CC(P)C(=S)C1: -150 ± 3, 161 ± 3
- C=C(C)O[Si](C)(CC)C(=N)O → CC/[Si](C)=C(/O)NCC(C)=O: 269 ± 3, 330 ± 4
- C#CC(C)(C)OC(=O)F → CC(C)=C=COC(=O)F: 1 ± 3, 154 ± 3
- C=C(C)CC(OC(F)(F)F)C(=O)O → C=C(C)CO/C(O)=C/OC(F)(F)F: 155 ± 4, 246 ± 4
- O=C(O)C(CCF)Oc1ccccc1 → O=C1C=CC=CC1O/C(O)=C/CCF: 195 ± 4, 261 ± 4
- C=NC(C)C/C=C\O → C=CC(O)C/N=C/C: 8 ± 2, 147 ± 2
- C#CCC(C(=O)O)C(C)C → C=C=CO/C(O)=C\C(C)C: 164 ± 2, 260 ± 2